Computed reactions, easiest found (gas phase, electronic energies; reactants and products apart; from a machine-learned potential)

# O=CC=C=CCO
1. OC/C=C1/C=CO1; energy change 0.71 ± 0.01 eV; Ea = 1.88 ± 0.01 eV
2. O/C=C\C#CCO; energy change 0.23 ± 0.01 eV; Ea = 1.93 ± 0.01 eV
3. C#CCC=O.C=O; energy change 1.07 ± 0.01 eV; Ea = 2.07 ± 0.01 eV
4. O=C/C=C\C=C\O; energy change -0.84 ± 0.01 eV; Ea = 2.49 ± 0.01 eV
5. OC=C=C=CCO; energy change 0.79 ± 0.01 eV; Ea = 2.86 ± 0.02 eV
6. C=CC#CC=O.O; energy change 0.64 ± 0.01 eV; Ea = 2.89 ± 0.01 eV
7. C=C=C=CC=O.O; energy change 0.82 ± 0.01 eV; Ea = 2.92 ± 0.01 eV
8. O=C/C=C\C=C/O; energy change -0.82 ± 0.01 eV; Ea = 3.09 ± 0.01 eV
9. C#C/C=C/O.C=O; energy change 1.24 ± 0.01 eV; Ea = 3.23 ± 0.01 eV
10. O=CCC1=CCO1; energy change 0.12 ± 0.01 eV; Ea = 3.26 ± 0.01 eV
11. C=C=CC=O.C=O; energy change 0.83 ± 0.01 eV; Ea = 3.78 ± 0.02 eV

# C1C2=C1SONO2.N=C1OC1O
1. N[C@@]1([C@@]23C=C2ONOS3)O[C@H]1O; energy change -1.23 ± 0.04 eV; Ea = 0.90 ± 0.04 eV

# C/C=C\PN[C@@H](F)C1=C[C@H]1S
1. C/C=C\PNC(F)/C=C/C=S; energy change -1.57 ± 0.03 eV; Ea = 1.78 ± 0.03 eV
2. CCC=P.N=C(F)C1=CC1S; energy change 0.91 ± 0.03 eV; Ea = 2.06 ± 0.03 eV

# C1=C2CCOC12.C=C1C2=NC12Cl
1. Cl[C@@]12C3=C1N2[C@@H]1[C@H]2OCC[C@]21C3; energy change -1.22 ± 0.04 eV; Ea = 0.55 ± 0.04 eV
2. C=C1C(Cl)=N[C@@H]1[C@]12C=C1CCO2; energy change -3.52 ± 0.04 eV; Ea = 0.58 ± 0.04 eV